Computed reactant, transition state and product (electronic energies, gas phase; ±0.5 kcal/mol)

C=CNC(C)C → C=CC.CC=N (loss of propene)

17
reactant, positions in Å
C -0.5 2.6 0.8
C -0.0 1.3 0.8
N -0.9 0.2 0.6
C -0.3 -0.9 -0.2
C 0.0 -0.5 -1.6
C 0.9 -1.5 0.6
H 0.2 3.4 1.1
H -1.5 2.9 0.6
H 1.0 1.1 1.0
H -1.8 0.5 0.3
H -1.1 -1.6 -0.2
H -0.8 -0.1 -2.1
H 0.9 0.2 -1.6
H 0.4 -1.4 -2.2
H 1.7 -0.9 0.6
H 0.6 -1.8 1.6
H 1.2 -2.5 0.0

17
transition state, 56.0 kcal/mol above the reactant
C -0.1 2.1 0.2
C -0.0 1.2 1.2
N -0.9 0.2 1.3
C -0.4 -1.0 -0.3
C -0.1 -0.1 -1.4
C 0.7 -1.8 0.3
H 0.7 2.9 0.1
H -1.1 2.4 -0.2
H 0.9 1.0 1.7
H -1.8 0.5 0.9
H -1.4 -1.4 -0.3
H -0.9 0.1 -2.1
H 0.1 1.1 -0.8
H 0.9 -0.2 -1.8
H 1.6 -1.2 0.4
H 0.5 -2.2 1.3
H 1.0 -2.6 -0.3

17
product, 14.1 kcal/mol relative to the reactant
C -0.0 2.2 0.6
C 0.0 1.1 1.6
N -1.0 0.4 2.0
C -0.3 -1.4 -1.0
C -0.1 -0.5 -2.0
C 0.7 -1.9 -0.1
H 0.4 3.2 1.0
H -1.1 2.4 0.2
H 1.0 0.9 2.0
H -1.8 0.7 1.6
H -1.3 -1.8 -0.8
H -0.9 -0.2 -2.6
H 0.6 1.9 -0.3
H 0.9 -0.1 -2.2
H 1.7 -1.5 -0.3
H 0.5 -1.7 0.9
H 0.8 -3.0 -0.2

Changing bonds at start, saddle and product (Å; atoms numbered as listed): N3–C4 1.46, 2.14, 3.61; C5–H13 1.09, 1.35, 3.06; C1–H13 3.68, 1.44, 1.09


C=CC(N)(C=N)CC#N → C=C=NC/C=C(/N)C=N ([3,3] sigmatropic shift)

18
reactant, positions in Å
C -0.4 -1.0 -2.0
C 0.3 -0.1 -1.3
C -0.0 0.4 0.0
N -0.6 1.8 -0.1
C -0.9 -0.5 0.8
N -2.0 -0.1 1.4
C 1.3 0.6 0.8
C 2.0 -0.7 1.0
N 2.5 -1.7 1.2
H -1.2 -1.6 -1.5
H -0.1 -1.3 -3.0
H 1.1 0.5 -1.8
H -1.3 1.8 -0.7
H -1.0 2.0 0.8
H -0.5 -1.6 0.9
H -2.4 -0.9 1.9
H 1.1 1.1 1.8
H 1.9 1.3 0.3

18
transition state, 42.5 kcal/mol above the reactant
C 0.4 -1.5 -1.3
C 0.1 -0.2 -1.4
C -0.5 0.6 -0.4
N -0.7 1.9 -0.5
C -1.3 -0.1 0.7
N -2.1 0.6 1.4
C 1.4 0.2 1.4
C 1.9 -0.9 0.7
N 2.1 -1.8 -0.1
H -0.2 -2.2 -0.7
H 0.9 -2.0 -2.2
H 0.6 0.4 -2.2
H -0.5 2.4 -1.3
H -1.4 2.3 0.1
H -1.1 -1.1 0.8
H -2.6 0.1 2.1
H 0.9 0.1 2.3
H 1.9 1.2 1.2

18
product, 22.6 kcal/mol relative to the reactant
C 0.6 -1.4 -1.1
C 0.2 -0.0 -1.3
C -0.8 0.6 -0.6
N -1.1 1.9 -0.7
C -1.5 -0.1 0.5
N -2.4 0.5 1.1
C 2.2 0.1 1.8
C 1.9 -0.8 0.8
N 1.6 -1.6 -0.0
H -0.2 -2.1 -0.8
H 1.1 -1.8 -2.0
H 0.7 0.5 -2.1
H -1.0 2.3 -1.7
H -2.0 2.2 -0.3
H -1.2 -1.1 0.8
H -2.8 -0.1 1.9
H 1.6 0.1 2.7
H 3.0 0.8 1.6

Changing bonds at start, saddle and product (Å; atoms numbered as listed): C3–C7 1.55, 2.63, 3.80; C1–N9 4.36, 2.10, 1.48